Loss of formaldehyde: 6 computed examples (gas phase, electronic energies; closed-shell steps only; machine-learned potential, ±0.6 kcal/mol)

(barrier; kcal/mol)
CC#CN=C=C=NOC>>C=O.CC#C/N=C/C#N  16.0
[BH3-][S+]=C=NCO>>C=O.[BH3-][S+]=C=N  45.9
COC1(C)NN(SC[SiH3])C1=S>>C=O.CC1=C(S)N(SC[SiH3])N1  55.9
CCC(C=O)(OC)PC>>C=O.CC/C(OC)=P/C  59.4
C=C(C(=O)OC)C(O)Br>>C=O.CC(=C=O)C(O)Br  69.6
CC(C)(CO)CC(=O)CO>>C=O.CC(C)CC(=O)CO  94.8